Loss of water: 11 computed examples (gas phase, no zero-point energy; products apart; closed-shell steps only)

(barrier, reaction energy; kJ/mol)
CCC([SiH3])/C(O)=C/N(O)S | CCC([SiH3])C(=O)/C=N/S.O | 61 ± 3 | -156 ± 3
CC(O)(CCF)/N=N\N | C/C(CCF)=N\N=N.O | 152 ± 3 | +76 ± 3
CN[C@@H](O)[C@@H](N)[C@@](C)(O)S | C/N=C/[C@@H](N)[C@@](C)(O)S.O | 198 ± 3 | +50 ± 3
C=C(C)C(CO)(OC)N(C)O | C=NC(CO)(OC)C(=C)C.O | 247 ± 3 | -93 ± 3
C[C@@H]1CC[C@H](O)O[C@@H]1N(C)O | C=N[C@H]1O[C@@H](O)CC[C@H]1C.O | 258 ± 3 | -96 ± 3
CN[C@@H](O)[C@@H](N)[C@@](C)(O)S | C/N=C\[C@@H](N)[C@@](C)(O)S.O | 269 ± 3 | +64 ± 3
C/C(=C\[C@@H](C)O)[C@@H](C)O | C=C(/C=C/C)C(C)O.O | 275 ± 2 | +42 ± 2
CC/C(CO)=C(/CO)SC | C=C(SC)/C(=C/O)CC.O | 285 ± 3 | +25 ± 3
OC1(CF)CCBNO1 | FCC1=CCBNO1.O | 308 ± 3 | +78 ± 3
C[C@@H]1NN(C)C(=O)[C@]1(C)O | C=C1C(=O)N(C)NC1C.O | 308 ± 3 | +71 ± 3
CSC[C@@H](O)[C@H](N)S | CSC/C=C(/N)S.O | 336 ± 2 | +49 ± 2